Easiest reactions found, calculated (gas phase, no zero-point energy; reactants and products apart; closed-shell steps only; from a machine-learned potential)

reactant: CC(=N)C(P)S.O=C=C=C1BC1
product: CC(=N)C(S)P/C(C=O)=C1/BC1
barrier: 33.7 ± 0.9 kcal/mol
reaction energy: -48.8 ± 0.8 kcal/mol

---

reactant: CN1COC(Br)(CF)O1
product: CN1COC(F)(CBr)O1
barrier: 42.8 ± 0.6 kcal/mol
reaction energy: -11.1 ± 0.6 kcal/mol

reactant: CN1COC(Br)(CF)O1
product: C=NCOC(O)(Br)CF
barrier: 58.1 ± 0.7 kcal/mol
reaction energy: -23.7 ± 0.7 kcal/mol

---

reactant: C/C(=C/C(C)Cl)N=O
product: CC(/C=C(\C)Cl)=N/O
barrier: 26.3 ± 0.6 kcal/mol
reaction energy: -13.8 ± 0.6 kcal/mol

reactant: C/C(=C/C(C)Cl)N=O
product: C=C/C=C(/C)N=O.Cl
barrier: 54.6 ± 2.1 kcal/mol
reaction energy: 15.7 ± 0.6 kcal/mol

reactant: C/C(=C/C(C)Cl)N=O
product: C/C=C/C(C)=N\OCl
barrier: 57.2 ± 2.1 kcal/mol
reaction energy: 27.4 ± 0.6 kcal/mol

reactant: C/C(=C/C(C)Cl)N=O
product: C=C(/C=C/C)N=O.Cl
barrier: 58.7 ± 2.1 kcal/mol
reaction energy: 20.8 ± 0.6 kcal/mol

reactant: C/C(=C/C(C)Cl)N=O
product: CO/N=C(C)\C=C\Cl
barrier: 62.2 ± 0.6 kcal/mol
reaction energy: -3.7 ± 0.6 kcal/mol

---

reactant: C=C1C=C[C@@](O)(NCCl)[C@H]1[SiH3]
product: C=N[C@]1(O)C=CC(=C)[C@@H]1[SiH3].Cl
barrier: 25.5 ± 0.8 kcal/mol
reaction energy: 14.1 ± 0.8 kcal/mol

reactant: C=C1C=C[C@@](O)(NCCl)[C@H]1[SiH3]
product: C=C1C=C/C(=N\CCl)C1[SiH3].O
barrier: 46.7 ± 0.8 kcal/mol
reaction energy: 4.0 ± 0.8 kcal/mol

---

reactant: CCC(C)(/C=N/C)OC
product: C=C(/C=N/C)CC.CO
barrier: 67.5 ± 0.6 kcal/mol
reaction energy: 14.2 ± 0.6 kcal/mol

reactant: CCC(C)(/C=N/C)OC
product: C=O.CCC1(C)CN1C
barrier: 78.8 ± 0.7 kcal/mol
reaction energy: 28.1 ± 0.6 kcal/mol

reactant: CCC(C)(/C=N/C)OC
product: C=N/C=C(\C)CC.CO
barrier: 89.2 ± 0.6 kcal/mol
reaction energy: 15.8 ± 0.6 kcal/mol

reactant: CCC(C)(/C=N/C)OC
product: CN[C@@H]1CC[C@@]1(C)OC
barrier: 97.7 ± 0.6 kcal/mol
reaction energy: 9.4 ± 0.6 kcal/mol

---

reactant: C#CC(Br)OC(C)C
product: CC(C)OC=C=CBr
barrier: 38.5 ± 0.6 kcal/mol
reaction energy: 0.2 ± 0.6 kcal/mol

reactant: C#CC(Br)OC(C)C
product: CC(C)OC1C=C1Br
barrier: 48.1 ± 0.6 kcal/mol
reaction energy: 15.3 ± 0.6 kcal/mol

reactant: C#CC(Br)OC(C)C
product: C=C=CBr.CC(C)=O
barrier: 48.5 ± 0.6 kcal/mol
reaction energy: 0.5 ± 0.6 kcal/mol

reactant: C#CC(Br)OC(C)C
product: CC1(C)CC(Br)=CO1
barrier: 61.6 ± 0.6 kcal/mol
reaction energy: -36.4 ± 0.6 kcal/mol

reactant: C#CC(Br)OC(C)C
product: CC1CCC(Br)=CO1
barrier: 72.0 ± 0.6 kcal/mol
reaction energy: -38.3 ± 0.6 kcal/mol

---

reactant: CC(C)=C1CCC(C)OC1
product: C=C(CCC(C)=O)C(C)C
barrier: 59.5 ± 0.4 kcal/mol
reaction energy: -2.4 ± 0.4 kcal/mol

reactant: CC(C)=C1CCC(C)OC1
product: C=C(C)C(=C)CCC(C)O
barrier: 76.6 ± 0.5 kcal/mol
reaction energy: 9.5 ± 0.4 kcal/mol

reactant: CC(C)=C1CCC(C)OC1
product: CCCCC(C=O)=C(C)C
barrier: 92.6 ± 2.1 kcal/mol
reaction energy: -0.9 ± 0.4 kcal/mol

---

reactant: O=C(Br)C1C=CC1=S
product: O=C(Br)/C=C/C=C=S
barrier: 22.4 ± 0.6 kcal/mol
reaction energy: -8.9 ± 0.6 kcal/mol

reactant: O=C(Br)C1C=CC1=S
product: O=C(Br)/C=C\C=C=S
barrier: 23.4 ± 0.6 kcal/mol
reaction energy: -8.7 ± 0.6 kcal/mol

reactant: O=C(Br)C1C=CC1=S
product: Br.O=C=C1C=CC1=S
barrier: 46.4 ± 0.6 kcal/mol
reaction energy: 31.0 ± 0.6 kcal/mol

reactant: O=C(Br)C1C=CC1=S
product: O=C(Br)C1=C(S)C=C1
barrier: 72.7 ± 0.6 kcal/mol
reaction energy: 27.9 ± 0.6 kcal/mol